Calculated reactions, lowest barriers found (electronic energies, gas phase; reactants and products apart; closed-shell steps only)

Reactions of C=CC(=C)/C(C)=C(/C)O
  C=C/C(C)=C(\C)C(C)=O   activation energy 23.5 ± 0.4 kcal/mol   energy change -7.8 ± 0.4 kcal/mol

* * *

Reactions of CC1=CC(C)(O)OC1
  CC(=O)/C=C(/C)CO   activation energy 42.9 ± 0.3 kcal/mol   energy change 3.0 ± 0.3 kcal/mol
  CC1=CC(C)(O)CO1   activation energy 60.8 ± 0.3 kcal/mol   energy change 2.2 ± 0.3 kcal/mol
  C=C(O)/C=C(/C)CO   activation energy 64.2 ± 0.3 kcal/mol   energy change 16.2 ± 0.3 kcal/mol
  C[C@@]12CO[C@]1(C)[C@@H]2O   activation energy 67.6 ± 0.3 kcal/mol   energy change 39.2 ± 0.3 kcal/mol
  C[C@@H]1CO[C@@]2(C)O[C@@H]12   activation energy 75.4 ± 0.3 kcal/mol   energy change 13.5 ± 0.3 kcal/mol
  C.CC1=CC(=O)OC1   activation energy 80.1 ± 0.4 kcal/mol   energy change -5.6 ± 0.3 kcal/mol
  C=C(C)COC(C)=O   activation energy 81.1 ± 0.3 kcal/mol   energy change -5.4 ± 0.3 kcal/mol

* * *

Reactions of C#CN(NC=C)C(=N)C=O
  N=CCC=C=NC(=N)C=O   activation energy 25.4 ± 0.7 kcal/mol   energy change -42.1 ± 0.7 kcal/mol
  C#C/N=C(\C=O)NCC=N   activation energy 33.3 ± 0.7 kcal/mol   energy change -35.1 ± 0.7 kcal/mol
  C=C=N.C=C=NC(=N)C=O   activation energy 45.4 ± 0.8 kcal/mol   energy change -12.8 ± 0.7 kcal/mol
  C=CNN=C=COC=C=N   activation energy 57.8 ± 0.7 kcal/mol   energy change 23.0 ± 0.7 kcal/mol
  C#CN(/N=C/C)C(=N)C=O   activation energy 61.8 ± 0.7 kcal/mol   energy change -10.9 ± 0.7 kcal/mol

* * *

Reactions of COCC(=O)N(C)O
  COCC(C)(O)N=O   activation energy 57.1 ± 0.6 kcal/mol   energy change 17.1 ± 0.6 kcal/mol
  C=NC(=O)COC.O   activation energy 70.4 ± 0.6 kcal/mol   energy change -12.8 ± 0.6 kcal/mol

* * *

Reactions of C#CN=C.CC(O)ONO
  C=C=NCONOC(C)O   activation energy 41.8 ± 0.7 kcal/mol   energy change -32.5 ± 0.7 kcal/mol
  C=NC(=C)ONOC(C)O   activation energy 43.0 ± 0.8 kcal/mol   energy change -39.1 ± 0.7 kcal/mol
  C#CNCOC(C)ONO   activation energy 45.4 ± 0.7 kcal/mol   energy change -13.6 ± 0.7 kcal/mol

* * *

Reactions of COC(C)(CF)C(N)=S
  COC(C)(CF)C(=N)S   activation energy 42.8 ± 0.6 kcal/mol   energy change 11.0 ± 0.6 kcal/mol
  C=C(CF)C(N)=S.CO   activation energy 71.0 ± 0.6 kcal/mol   energy change 18.8 ± 0.6 kcal/mol
  C[C@@]1(CF)OCS[C@H]1N   activation energy 73.3 ± 0.6 kcal/mol   energy change 0.6 ± 0.6 kcal/mol
  CNC(=S)C(C)(O)CF   activation energy 84.4 ± 0.6 kcal/mol   energy change -11.0 ± 0.6 kcal/mol
  COC(C)CF.N=C=S   activation energy 99.7 ± 0.7 kcal/mol   energy change 18.7 ± 0.6 kcal/mol

* * *

Reactions of CC1(N)C=NCN=C1Cl
  Cc1cncnc1Cl.N   activation energy 41.8 ± 0.7 kcal/mol   energy change -13.8 ± 0.6 kcal/mol
  C#N.C=N/C(Cl)=C(\C)N   activation energy 56.8 ± 0.6 kcal/mol   energy change 21.6 ± 0.7 kcal/mol
  C.Nc1cncnc1Cl   activation energy 58.8 ± 0.6 kcal/mol   energy change -11.1 ± 0.6 kcal/mol
  CC1(N)C=N[CH-][NH+]=C1Cl   activation energy 64.7 ± 0.6 kcal/mol   energy change 21.7 ± 0.6 kcal/mol
  C[C@@]12N[C@@H]1NCN=C2Cl   activation energy 75.0 ± 0.6 kcal/mol   energy change 16.9 ± 0.6 kcal/mol
  C[C@@]12C=NCN[C@]1(Cl)N2   activation energy 76.7 ± 0.6 kcal/mol   energy change 20.7 ± 0.6 kcal/mol

* * *

Reactions of C=CC#CPC.O=C=C1OC1=S
  CPC1=C=CCSC12OC2=C=O   activation energy 23.3 ± 0.8 kcal/mol   energy change -15.9 ± 0.8 kcal/mol
  C=C=C=C(PC)SC1OC1=C=O   activation energy 37.4 ± 0.9 kcal/mol   energy change -8.6 ± 0.8 kcal/mol